Addition: 6 computed examples (gas phase, electronic energies; relative to separate molecules; machine-learned potential, ±4 kJ/mol)

(reaction energy; kJ/mol)
C/C(O)=C1\CP1.CCCOC=O | CCCOC(O)O/C(C)=C1/CP1 | +18
C=N/N=C\CO.NP(F)C=C=O | C=NN(/C=C\O)/C(O)=C/P(N)F | -47
C/N=C/CF.C=NC1=NC1 | C/N=C(/CF)N1C/C1=N/C | -102
C=CN=N.CC(Br)C(O)O | C=C[N-][NH2+]CC(Br)C(O)O | +59
C=CC(S)=C=N.Cl[C@H]1C=N[C@@H]1Cl | N=C=C(S)CC[C@H]1N=C(Cl)[C@H]1Cl | -118
C=C1C(=O)C1P.O=C1PC=C1O | O=C1[C@H](C[C@@]2(O)C=PC2=O)[C@@H]1P | -131